Calculated reactions (gas phase, no zero-point energy; from a machine-learned potential)

reaction, barrier (kcal/mol)
N#COC1(O)CCCC=N1>>O=C=NC1CCCC(O)=N1  11.8 ± 0.7
N#COC1(O)CCCC=N1>>N=C=O.O=C1CCCC=N1  15.4 ± 0.7
N#COC1(O)CCCC=N1>>N=C=O.OC1=CCCC=N1  23.5 ± 0.7
N#COC1(O)CCCC=N1>>N#CO.O=C1CCCC=N1  33.5 ± 0.7
C/C(=C\Cl)C(C)(F)S>>CC(=S)/C(C)=C/Cl.F  43.9 ± 0.6
C/C(=C\Cl)C(C)(F)S>>C[C@]1(CCl)S[C@@]1(C)F  52.5 ± 0.6
C/C(=C\Cl)C(C)(F)S>>C=C(S)/C(C)=C/Cl.F  54.2 ± 0.6
C/C(=C\Cl)C(C)(F)S>>C=C(F)/C(C)=C/Cl.S  63.0 ± 2.1
C/C(=C\Cl)C(C)(F)S>>C/C(=C\Cl)C(F)CS  95.5 ± 0.6